Computed reactions, easiest found (gas phase, electronic energies; products apart; closed-shell steps only; machine-learned potential)

# C[C@H]1CC[C@]12OC(=S)C2=N

| product | barrier (kcal/mol) | reaction energy (kcal/mol) | kind |
|---|---|---|---|
| CC1CCC1=C=N.O=C=S | 41.2 ± 0.7 | -3.4 ± 0.7 | retro-[2+2] cycloaddition |
| C[C@H]1CC[C@]1(C#N)OC=S | 85.6 ± 0.7 | -8.8 ± 0.7 |  |


# C=C([SiH3])C(=O)C(=O)CF

| product | barrier (kcal/mol) | reaction energy (kcal/mol) | kind |
|---|---|---|---|
| C=C1[SiH2]OC(CF)C1=O | 50.0 ± 0.6 | -37.5 ± 0.6 |  |
| O=C1C(=[SiH2])COC1CF | 77.6 ± 0.6 | 14.7 ± 0.6 |  |


# CC(=O)/C(O)=C(/N)O

| product | barrier (kcal/mol) | reaction energy (kcal/mol) | kind |
|---|---|---|---|
| C/C(O)=C(\O)C(N)=O | 0.5 ± 0.6 | -6.5 ± 0.6 | [1,5] hydrogen shift |
| C/C(O)=C(/[O-])C(=[NH2+])O | 25.4 ± 0.6 | 23.2 ± 0.6 | [1,4] hydrogen shift |
| CC(=O)/C(O)=C(/[NH3+])[O-] | 45.6 ± 0.6 | 23.1 ± 0.6 | [1,3] hydrogen shift |
| CC(=O)C(O)C(N)=O | 49.7 ± 0.6 | -10.9 ± 0.6 | [1,3] hydrogen shift |
| C/C([O-])=C(/O)C(=N)[OH2+] | 73.8 ± 0.6 | 70.4 ± 0.6 | [1,3] hydrogen shift |
| C/C(O)=C(/O)C(=N)O | 86.7 ± 0.6 | 10.9 ± 0.6 | [1,5] hydrogen shift |


# CCC1=NNCN=C1

| product | barrier (kcal/mol) | reaction energy (kcal/mol) | kind |
|---|---|---|---|
| C=N/C=C(/CC)N=N | 33.6 ± 0.6 | 25.0 ± 0.6 | ring opening |
| CCC1C=[N+]=CN[N-]1 | 38.6 ± 0.6 | 12.9 ± 0.6 | hydrogen shift |
| CCC1=CNCN=N1 | 52.9 ± 0.6 | 6.9 ± 0.6 | [1,5] hydrogen shift |
| CCC1=CN=CNN1 | 54.4 ± 0.6 | 6.5 ± 0.6 | [1,5] hydrogen shift |
| CCC1=NNC=[NH+][CH-]1 | 69.0 ± 0.6 | 25.1 ± 0.6 | [1,2] hydrogen shift |
| C/C=C1\C=NCNN1 | 72.7 ± 0.6 | 10.2 ± 0.6 | [1,3] hydrogen shift |


# NC(=O)c1nc(=S)oo1

| product | barrier (kcal/mol) | reaction energy (kcal/mol) | kind |
|---|---|---|---|
| NC(=O)C(=O)/N=C1\OS1 | 4.8 ± 0.8 | -13.7 ± 0.6 | [1,5] shift of a group |
| N=C(O)c1nc(=S)oo1 | 50.8 ± 0.6 | 12.7 ± 0.6 | [1,3] hydrogen shift |


# CC#C/C=C\CN

| product | barrier (kcal/mol) | reaction energy (kcal/mol) | kind |
|---|---|---|---|
| C=CC=C=C(C)N | 57.5 ± 0.5 | -2.8 ± 0.5 | [1,5] shift of a group |
| CC=C=CC1CN1 | 66.8 ± 2.1 | 14.2 ± 0.5 |  |
| CC#CCC1CN1 | 76.1 ± 0.5 | 12.2 ± 0.5 |  |